Calculated start, saddle point and product (gas phase, electronic energies; ±0.6 kcal/mol)

C[C@H](CCl)C[C@H](C)N → C=C(C)CC(C)N.Cl (loss of hydrogen chloride)

Reactant (Å):
C 1.03 -1.88 0.52
C 1.11 -0.46 1.07
N 0.17 -0.36 2.19
C 0.76 0.62 0.04
C -0.65 0.52 -0.55
C -0.66 -0.17 -1.91
C -1.26 1.90 -0.73
Cl -1.54 2.73 0.83
H 1.70 -2.00 -0.34
H 0.01 -2.12 0.22
H 1.33 -2.60 1.28
H 2.14 -0.28 1.38
H 0.43 -1.00 2.93
H 0.18 0.58 2.58
H 0.88 1.58 0.54
H 1.50 0.59 -0.76
H -1.28 -0.03 0.15
H -1.67 -0.30 -2.28
H -0.19 -1.15 -1.86
H -0.10 0.42 -2.65
H -0.61 2.55 -1.31
H -2.23 1.84 -1.22

Transition state (Å), 57 kcal/mol above it:
C 1.59 -1.75 0.12
C 1.25 -0.42 0.76
N 0.10 -0.58 1.65
C 0.92 0.68 -0.27
C -0.54 0.74 -0.67
C -1.18 -0.43 -1.37
C -1.16 1.99 -0.69
Cl -2.04 2.25 1.65
H 2.46 -1.65 -0.53
H 0.76 -2.14 -0.46
H 1.84 -2.49 0.89
H 2.15 -0.08 1.30
H 0.28 -1.31 2.33
H -0.12 0.27 2.15
H 1.18 1.65 0.17
H 1.54 0.55 -1.15
H -1.15 0.91 0.37
H -2.21 -0.19 -1.66
H -1.20 -1.30 -0.72
H -0.62 -0.68 -2.27
H -0.64 2.89 -0.39
H -2.16 2.10 -1.07

Product (Å), at +13 kcal/mol:
C 1.57 -1.77 0.00
C 1.28 -0.42 0.65
N 0.17 -0.57 1.59
C 0.95 0.70 -0.35
C -0.47 0.78 -0.86
C -1.09 -0.44 -1.47
C -1.14 1.94 -0.80
Cl -2.22 1.87 2.50
H 2.40 -1.68 -0.69
H 0.70 -2.15 -0.53
H 1.84 -2.50 0.77
H 2.21 -0.11 1.15
H 0.39 -1.29 2.27
H 0.02 0.28 2.12
H 1.20 1.66 0.11
H 1.62 0.59 -1.21
H -1.86 1.52 1.32
H -2.04 -0.20 -1.94
H -1.25 -1.20 -0.71
H -0.43 -0.87 -2.23
H -0.69 2.82 -0.37
H -2.13 2.03 -1.21

Changing bonds at start, saddle and product (Å; atoms numbered as listed): C5-H17 1.09, 1.22, 2.69; C7-Cl8 1.79, 2.52, 3.48; Cl8-H17 2.86, 2.06, 1.29


C[C@H]1C[C@@]1(CN)N(C)C → C=C(C)C(CN)N(C)C

Reactant (Å):
C 1.57 -1.34 -1.26
C 0.99 -1.24 0.13
C 1.39 -0.07 1.00
C -0.03 -0.19 0.52
C -1.04 -0.60 1.57
N -1.41 0.56 2.37
N -0.59 0.78 -0.40
C 0.20 1.93 -0.76
C -1.29 0.19 -1.53
H 2.57 -1.77 -1.21
H 0.96 -1.98 -1.90
H 1.65 -0.37 -1.73
H 0.87 -2.19 0.64
H 1.56 -0.22 2.06
H 2.03 0.66 0.54
H -1.89 -1.07 1.06
H -0.59 -1.35 2.22
H -2.16 0.34 3.00
H -1.75 1.28 1.73
H -0.45 2.64 -1.28
H 0.59 2.41 0.13
H 1.04 1.70 -1.44
H -1.86 -0.67 -1.19
H -0.61 -0.14 -2.33
H -1.98 0.92 -1.95

Transition state (Å), 66 kcal/mol above it:
C 2.17 -0.61 -0.57
C 1.17 -0.49 0.57
C 1.71 -0.24 1.86
C -0.26 -0.24 0.25
C -1.25 -0.39 1.36
N -1.42 0.90 2.05
N -0.69 0.38 -0.91
C 0.16 1.29 -1.64
C -1.71 -0.25 -1.72
H 3.00 -1.24 -0.25
H 1.72 -1.06 -1.46
H 2.59 0.36 -0.84
H 0.68 -1.56 0.59
H 2.64 -0.73 2.13
H 1.09 0.16 2.65
H -2.20 -0.77 0.97
H -0.87 -1.11 2.08
H -2.12 0.82 2.78
H -1.76 1.59 1.39
H -0.47 2.06 -2.09
H 0.85 1.78 -0.96
H 0.72 0.80 -2.44
H -2.39 -0.82 -1.09
H -1.27 -0.93 -2.45
H -2.28 0.51 -2.26

Product (Å), at -6 kcal/mol:
C 2.33 -1.27 0.19
C 1.33 -0.18 0.45
C 1.61 0.88 1.22
C -0.03 -0.40 -0.16
C -0.91 -1.20 0.80
N -1.25 -0.41 1.97
N -0.69 0.85 -0.55
C 0.09 1.54 -1.57
C -2.02 0.62 -1.09
H 3.24 -1.12 0.77
H 1.92 -2.25 0.46
H 2.59 -1.31 -0.87
H 0.10 -1.03 -1.06
H 2.59 0.98 1.68
H 0.88 1.65 1.39
H -1.78 -1.58 0.25
H -0.34 -2.07 1.13
H -1.96 -0.88 2.53
H -1.62 0.49 1.69
H -0.40 2.48 -1.82
H 1.09 1.76 -1.20
H 0.18 0.95 -2.49
H -2.69 0.23 -0.33
H -2.01 -0.09 -1.94
H -2.43 1.56 -1.45

Changing bonds at start, saddle and product (Å; atoms numbered as listed): C2-H13 1.08, 1.17, 2.13; C3-C4 1.50, 2.55, 2.50; C4-H13 2.20, 1.65, 1.11